Calculated reactions, lowest barriers found (gas phase, electronic energies; products apart; ±0.8 kcal/mol)

{"reactant": "CC(C)(COP)C(=O)C(=O)S", "reactions_kcal_mol": [{"product": "CC(C)(COP)C1(O)OC1=S", "barrier": 31, "reaction_energy": 25}, {"product": "CC(C)(COP)C(=O)C(O)=S", "barrier": 36, "reaction_energy": 4, "type": "[1,3] hydrogen shift"}, {"product": "CC1(C)COPOC(S)C1=O", "barrier": 59, "reaction_energy": -18}, {"product": "C=C(C)COP.O=CC(=O)S", "barrier": 79, "reaction_energy": 30}]}